Calculated reactions, lowest barriers found (gas phase, no zero-point energy; reactants and products apart; closed-shell steps only; from a machine-learned potential)

Reactions of COC(=O)CS(=O)(=O)Cl.O=CO

| product | barrier (kJ/mol) | reaction energy (kJ/mol) |
|---|---|---|
| COC(O)(CS(=O)(=O)Cl)OC=O | 65 ± 4 | 15 ± 4 |
| COC(=O)CS(=O)(O)(Cl)C(=O)O | 336 ± 4 | 197 ± 4 |
| COC(=O)CS(=O)Cl.O=C(O)O | 343 ± 4 | -48 ± 4 |

Reactions of CN(C)C(=O)CCN

| product | barrier (kJ/mol) | reaction energy (kJ/mol) |
|---|---|---|
| CNC.O=C1CCN1 | 264 ± 2 | 115 ± 2 |
| CN(C)/C(O)=C/CN | 275 ± 2 | 104 ± 2 |
| C[NH+](C)/C([O-])=C/CN | 295 ± 2 | 160 ± 2 |
| C=N.CC(=O)N(C)C | 345 ± 9 | 93 ± 2 |

Reactions of CS(=O)(=O)Cl.O=CO

| product | barrier (kJ/mol) | reaction energy (kJ/mol) |
|---|---|---|
| CS(=O)(=O)OC=O.Cl | 177 ± 2 | 12 ± 2 |
| CS(=O)(O)(Cl)OC=O | 185 ± 3 | 168 ± 2 |
| C=S(=O)(Cl)OC(O)O | 209 ± 2 | 194 ± 2 |
| CS1(=O)(Cl)OC(O)O1 | 217 ± 2 | 169 ± 2 |
| C.O=COS(=O)(=O)Cl | 382 ± 9 | 55 ± 2 |

Reactions of CN(CCO)C(=O)CCO

| product | barrier (kJ/mol) | reaction energy (kJ/mol) |
|---|---|---|
| CN1CCOC1(O)CCO | 193 ± 3 | 38 ± 3 |
| C=C(O)N(C)CCO.C=O | 203 ± 3 | 193 ± 3 |
| CN(CCO)C1(O)CCO1 | 229 ± 3 | 130 ± 3 |
| CNCCO.O=C1CCO1 | 247 ± 3 | 120 ± 3 |
| C=CC(=O)N(C)CCO.O | 264 ± 3 | 63 ± 3 |
| C/N=C(/O)CCO.C=CO | 295 ± 3 | 133 ± 3 |
| C=CN(C)C(=O)CCO.O | 329 ± 3 | 36 ± 3 |
| CCO.CN1CCOC1=O | 359 ± 3 | 15 ± 3 |

Reactions of C=C/C=C\OC.NC(=O)CS(=O)(=O)Cl

| product | barrier (kJ/mol) | reaction energy (kJ/mol) |
|---|---|---|
| CO/C=C\C(C)NC(=O)CS(=O)(=O)Cl | 196 ± 4 | -76 ± 4 |
| C=CC(COC)OS(=O)(Cl)=CC(N)=O | 224 ± 4 | 129 ± 4 |
| CO/C=C\CCOC(=N)CS(=O)(=O)Cl | 227 ± 4 | 6 ± 4 |

Reactions of C[C@@]1(F)CCO[C@@]1(N)C#N

| product | barrier (kJ/mol) | reaction energy (kJ/mol) |
|---|---|---|
| CC(F)(CCO)C(=N)C#N | 256 ± 3 | 49 ± 3 |
| CC(F)(CC=O)C(N)=C=N | 297 ± 3 | 132 ± 3 |
| C=C(F)CCOC(N)=C=N | 301 ± 3 | 229 ± 3 |
| CC(F)CCOC(=N)C#N | 436 ± 3 | 47 ± 3 |

Reactions of CSC1=CCC=C1F

| product | barrier (kJ/mol) | reaction energy (kJ/mol) |
|---|---|---|
| CSC1=C(F)C=CC1 | 125 ± 2 | 0 ± 2 |
| CSC1=C(F)CC=C1 | 138 ± 2 | 6 ± 2 |

Reactions of C=C=C(C)C1=C(CC)C(S)C1

| product | barrier (kJ/mol) | reaction energy (kJ/mol) |
|---|---|---|
| C=C=C(C)C(=C)/C(=C/S)CC | 136 ± 3 | -14 ± 3 |
| C=C/C(C)=C1/CC(S)/C1=C/C | 149 ± 3 | -52 ± 3 |